Loss of methane: 10 computed examples (gas phase, no zero-point energy; products apart; closed-shell steps only)

barrier, reaction energy in kcal/mol
- C/C(O)=C/C(C)CN → C.CC(=O)/C=C\CN: 70.1 ± 0.6, 15.5 ± 0.6
- CC(/C=[NH+]/C(C)(C)S)[SiH-]Cl → C.CC(C)(S)/N=C/C=[SiH]/Cl: 86.9 ± 0.7, 13.0 ± 0.7
- CCC/C(CC)=N/C(C)O → C.C=C(CCC)/N=C(\C)O: 80.7 ± 0.7, 7.0 ± 0.7
- COCc1cccc(C)c1 → C.Cc1cccc(C=O)c1: 88.1 ± 2.0, -5.1 ± 0.4
- [BH3-][O+](C)C[SiH3] → C.[BH3-][O+]1C[SiH2]1: 75.7 ± 0.4, -0.3 ± 0.3
- CC(C)(CCCN)NO → C.C/C(CCCN)=N\O: 97.8 ± 0.6, 4.1 ± 0.6
- C=CCC(C)(NN)OC → C.C=CC/C(=N/N)OC: 100.1 ± 0.6, 6.6 ± 0.6
- COCc1cccc(C=[N+]=[N-])c1 → C.[N-]=[N+]=Cc1cccc(C=O)c1: 88.0 ± 2.2, -4.7 ± 0.8
- [BH3-][O+](C)C[SiH3] → BOC[SiH3].C: 64.7 ± 0.4, -35.7 ± 0.4
- CO[C@@H](C)C[C@@H](C)Cl → C.CO/C=C/C(C)Cl: 111.8 ± 0.6, 19.1 ± 0.6